Calculated reactions (gas phase, no zero-point energy; closed-shell steps only; from a machine-learned potential)

reaction, barrier (kcal/mol)
CC/C=C(\Cl)C(C)CN>>CCC=C=C(C)CN.Cl,62.8 ± 0.6
CC/C=C(\Cl)C(C)CN>>CCC[C@@]1(Cl)[C@@H](C)[C@@H]1N,74.4 ± 2.1
CC/C=C(\Cl)C(C)CN>>C=N.CC/C=C(\Cl)CC,101.6 ± 0.7